Calculated reaction path (gas phase, electronic energies; ±0.6 kcal/mol)

C=C(ON)/C(=C/C)CO → C=O.CC=C=C(C)ON (loss of formaldehyde)

Start (Å)
C 0.57 -0.26 -2.08
C -0.28 -0.23 -1.04
O -1.63 -0.40 -1.12
N -2.10 -0.49 -2.47
C 0.11 -0.00 0.37
C 1.18 -0.64 0.87
C 1.76 -0.49 2.24
C -0.74 0.97 1.13
O -0.77 2.25 0.51
H 0.23 -0.44 -3.08
H 1.61 -0.06 -1.89
H -2.73 0.30 -2.55
H -2.69 -1.32 -2.45
H 1.67 -1.36 0.23
H 1.58 -1.38 2.84
H 1.37 0.36 2.79
H 2.85 -0.38 2.17
H -1.77 0.63 1.13
H -0.41 1.05 2.16
H 0.13 2.53 0.36

Saddle point (Å), 51 kcal/mol above the start
C 0.40 0.78 -1.91
C -0.13 -0.23 -1.02
O -1.32 -0.82 -1.21
N -1.94 -0.48 -2.47
C 0.31 -0.25 0.30
C 0.88 -1.14 1.11
C 1.15 -0.97 2.57
C -0.14 1.47 0.98
O -0.33 2.38 0.10
H 0.02 0.74 -2.92
H 1.48 0.82 -1.84
H -2.63 0.22 -2.21
H -2.46 -1.33 -2.66
H 1.20 -2.08 0.67
H 0.69 -1.79 3.12
H 0.75 -0.04 2.96
H 2.22 -1.00 2.77
H -1.02 1.09 1.52
H 0.75 1.55 1.61
H 0.04 1.72 -1.34

Product (Å), 29 kcal/mol from the start
C 0.89 0.26 -2.38
C 0.16 -0.27 -1.19
O -1.22 -0.38 -1.28
N -1.78 0.85 -1.80
C 0.73 -0.73 -0.10
C 1.31 -1.25 0.95
C 1.71 -0.47 2.17
C -1.82 0.70 1.72
O -2.41 1.56 1.11
H 0.60 -0.28 -3.27
H 1.96 0.16 -2.23
H -2.29 1.22 -1.00
H -2.48 0.50 -2.46
H 1.52 -2.32 0.97
H 1.20 -0.84 3.06
H 1.48 0.59 2.04
H 2.78 -0.57 2.35
H -1.62 -0.28 1.27
H -1.45 0.88 2.74
H 0.65 1.31 -2.54

Bond lengths, start to saddle to product (Å; atoms in order): C5-C8 1.50, 1.91, 3.45; O9-H20 0.96, 1.63, 4.77; C1-H20 3.73, 1.16, 1.09